Calculated relative energies of isomers, kcal/mol (gas phase, electronic energies; best shapes found; ±0.6 kcal/mol)

FP[C@H]1OP2CB[C@H]1CO2  0
F[C@H]1OP2CB[C@@H](CO2)P1  12
O=C(F)PC1C[O+]=[PH]2C[BH-]12  26
BCP1OC=CPC(F)O1  36
FC1[OH+]P2C[BH-]3C(CO2)P31  52

CC1=CNCCC1CF  0
C=N/C=C(/C)C(C)CF  16
C=C[C@H](CF)[C@H](C)C=N  18
CC1=C[NH2+]C[CH-]C1CF  72

C#CC#CC(C=O)OCC  0
C#CC#CC1(OCC)CO1  14
CCOC=C=C=C=C1CO1  29

COP1OCCC1C  0
COC1(C)CCOP1  30
CO[C@H]1COP[C@H]1C  31
C=CC(C)(OC)PO  39
COC(C)(P)CC=O  49

OC1=CCC=C1Cl  0
O=C=CC/C=C/Cl  17
O=C=C1CC1CCl  30
OC#CC/C=C/Cl  46
O[C]/C=C\C=C\Cl  66

CC1N=NC(CO)=C1O  0
CC1(O)CN=N/C1=C/O  1
CC1(O)C=NN=C1CO  3
CC1(O)C=NN/C1=C/O  4
CC1=C(CO)N=NC1O  6
C[C@]12O[C@H]1NN=C2CO  12
C[C@]1(O)C=NN[C@]12CO2  12
OC[C@H]1N=N[C@@H]2C[C@]12O  20
CC1(O)[C]NN=C1CO  30
C#[N+][N-]/C(CO)=C(/C)O  40
C/C(O)=C/N=N/[C]CO  42

CCCNC(F)=S  0
C[C@H]1CN[C@@]1(F)S  21
C[C@H]1C[NH2+][C@@]1(F)[S-]  34

CCC1=CCC(CC)CC1  0
CCC1CCC12CCCC2  11
C=C[C@]1(CC)CC[C@H]1CC  26

N=C[C@H]1ON[C@H]2NC(=O)[C@H]21  0
N=CC1ONC=C1C(=N)O  5
N=C[C@H]1ON[C@@H](N)C1=C=O  21
N=C[C@H]1ON[C@H]2NC(O)=C21  40
[NH2+]=C[C@H]1ON[C@H]2NC([O-])=C21  51

CC1(S)NCCCC1=O  0
CC1(S)NCCC=C1O  10
CC1([S-])[NH2+]CCC=C1O  22
C=C/C=C(/O)C(C)(N)S  23